Computed activation energies (gas phase, no zero-point energy; closed-shell steps only)

O[C@H]1CC[C@H]2SC=CC2=N1

| product | barrier (kcal/mol) |
|---|---|
| N=C1C=CSC1CCC=O | 45.1 ± 0.7 |
| C=C.O/C=N/c1ccsc1 | 47.6 ± 0.7 |
| OC1CC=CC(CC=S)=N1 | 92.5 ± 2.1 |

* * *

CC(=S)SSN

| product | barrier (kcal/mol) |
|---|---|
| CC1([S-])[NH2+]SS1 | 36.7 ± 0.4 |
| C=C(S)SSN | 55.8 ± 0.4 |
| CC1SS1.N=S | 66.2 ± 2.0 |

* * *

CCC/C=C(/C)OC

| product | barrier (kcal/mol) |
|---|---|
| [CH2-]/[O+]=C(/C)CCCC | 61.1 ± 0.3 |
| C=C.C=CC(C)OC | 64.0 ± 0.3 |
| CCCC(C)C(C)=O | 77.5 ± 0.3 |
| C=C=CCCC.CO | 79.3 ± 0.3 |
| COC(C)C1CCC1 | 107.2 ± 0.3 |

* * *

C=C(N)C(S)(Cl)C=O

| product | barrier (kcal/mol) |
|---|---|
| C[C@]1(N)S[C@]1(Cl)C=O | 27.5 ± 0.6 |
| N=C1C[C@H](O)[C@]1(S)Cl | 53.8 ± 0.6 |
| C=C1N[C@H](O)[C@]1(S)Cl | 57.2 ± 0.6 |
| NC1=C[C@H](O)[C@]1(S)Cl | 72.7 ± 0.6 |

* * *

CCC1CCC(C)=NS1

| product | barrier (kcal/mol) |
|---|---|
| C=C1CCC(CC)SN1 | 68.7 ± 0.6 |
| CC/C=C/CC(C)N=S | 86.0 ± 0.6 |
| C[C@H]1[C@@H]2CC[C@@]1(C)NS2 | 94.2 ± 0.6 |
| CCCC/C=C(/C)N=S | 100.0 ± 0.6 |

* * *

OC/C(=C/CF)N1CC1

| product | barrier (kcal/mol) |
|---|---|
| C=CN/C(=C\CF)CO | 58.5 ± 0.6 |
| FCCC1(N2CC2)CO1 | 70.8 ± 0.6 |
| C=C=C(CO)N1CC1.F | 76.5 ± 0.6 |
| C=C(/C=C/F)N1CC1.O | 88.6 ± 0.6 |

* * *

CCC1(O)C[SiH2]SC1=S

| product | barrier (kcal/mol) |
|---|---|
| C=C(CC)C(=S)S[SiH2]O | 41.3 ± 0.7 |
| CCC(O)(C=S)C[SiH]=S | 54.0 ± 0.7 |
| CCC1=C[SiH2]SC1=S.O | 66.7 ± 0.6 |
| C/C=C1\C[SiH2]SC1=S.O | 71.4 ± 0.7 |
| CCC(=O)C(=S)S[SiH2]C | 90.4 ± 0.6 |
| CC.O=C1C[SiH2]SC1=S | 92.3 ± 0.6 |

* * *

C=NOC(C)(NCC)SC

| product | barrier (kcal/mol) |
|---|---|
| C=NO/C(C)=N\CC.CS | 38.1 ± 0.7 |
| CC/N=C(/C)SC.CN=O | 42.3 ± 0.7 |
| CC/N=C(\C)SC.CN=O | 42.7 ± 0.7 |
| C=NO.CC/N=C(\C)SC | 44.4 ± 0.7 |
| C#N.CCNC(C)(O)SC | 61.4 ± 2.1 |
| [CH]NOC(C)(NCC)SC | 80.5 ± 0.7 |